Lowest calculated barriers found (electronic energies, gas phase; products apart; closed-shell steps only; machine-learned potential)

Reactant: CCP(Br)C(CCl)=C(C)C
Product: C=C(C)C(=C)P(Br)CC.Cl
Reaction energy: 20 ± 1 kcal/mol
Barrier: 47 ± 1 kcal/mol

Reactant: CCP(Br)C(CCl)=C(C)C
Product: C=C.CC(C)/C(CCl)=P/Br
Reaction energy: 32 ± 1 kcal/mol
Barrier: 51 ± 1 kcal/mol

Reactant: CCP(Br)C(CCl)=C(C)C
Product: Br.C=C(C)/C(CCl)=P/CC
Reaction energy: 43 ± 1 kcal/mol
Barrier: 57 ± 1 kcal/mol

Reactant: CCP(Br)C(CCl)=C(C)C
Product: Br.C/C=P\C(CCl)=C(C)C
Reaction energy: 42 ± 1 kcal/mol
Barrier: 63 ± 1 kcal/mol

Reactant: CCP(Br)C(CCl)=C(C)C
Product: C=C(C)/C(CCl)=P\Br.CC
Reaction energy: 27 ± 1 kcal/mol
Barrier: 80 ± 1 kcal/mol

Reactant: CC[C@H]1[C@H](F)SC[C@@]12C[C@@H]2C
Product: CCC1=CSC[C@@]12C[C@@H]2C.F
Reaction energy: 11 ± 1 kcal/mol
Barrier: 58 ± 1 kcal/mol

Reactant: CC[C@H]1[C@H](F)SC[C@@]12C[C@@H]2C
Product: C/C=C/[C@H]1CS[C@@H](F)[C@@H]1CC
Reaction energy: -5 ± 1 kcal/mol
Barrier: 71 ± 2 kcal/mol

Reactant: CC[C@H]1[C@H](F)SC[C@@]12C[C@@H]2C
Product: C/C=C\[C@H]1CS[C@@H](F)[C@@H]1CC
Reaction energy: -5 ± 1 kcal/mol
Barrier: 73 ± 1 kcal/mol

Reactant: CC[C@H]1[C@H](F)SC[C@@]12C[C@@H]2C
Product: C=C[C@@]1(C)CS[C@@H](F)[C@@H]1CC
Reaction energy: -4 ± 1 kcal/mol
Barrier: 79 ± 2 kcal/mol

Reactant: C[C@]1(N)OCO[C@H](O)C1=N
Product: CC(N)(OCO)C(=N)C=O
Reaction energy: 5 ± 1 kcal/mol
Barrier: 44 ± 1 kcal/mol

Reactant: C[C@]1(N)OCO[C@H](O)C1=N
Product: CC(=N)C(=N)C(O)OCO
Reaction energy: 5 ± 1 kcal/mol
Barrier: 58 ± 1 kcal/mol

Reactant: C[C@H]1[C@H](O)[C@@H](F)CC[C@H]1Cl
Product: C[C@@H]1C=CC[C@H](F)[C@H]1O.Cl
Reaction energy: 19 ± 1 kcal/mol
Barrier: 57 ± 1 kcal/mol

Reactant: C[C@H]1[C@H](O)[C@@H](F)CC[C@H]1Cl
Product: C[C@H]1[C@H](O)C=CC[C@H]1Cl.F
Reaction energy: 17 ± 1 kcal/mol
Barrier: 67 ± 1 kcal/mol

Reactant: C[C@H]1[C@H](O)[C@@H](F)CC[C@H]1Cl
Product: C[C@H]1C(O)=CCC[C@H]1Cl.F
Reaction energy: 13 ± 1 kcal/mol
Barrier: 68 ± 1 kcal/mol

Reactant: C[C@H]1[C@H](O)[C@@H](F)CC[C@H]1Cl
Product: CC1=C[C@@H](F)CC[C@H]1Cl.O
Reaction energy: 14 ± 1 kcal/mol
Barrier: 78 ± 1 kcal/mol

Reactant: C[C@H]1[C@H](O)[C@@H](F)CC[C@H]1Cl
Product: C[C@H]1C=C(F)CC[C@H]1Cl.O
Reaction energy: 15 ± 1 kcal/mol
Barrier: 80 ± 1 kcal/mol

Reactant: CC1=C(/C(C)=C/Cl)CC1
Product: C=C(C)C(=C)/C(C)=C/Cl
Reaction energy: -3 ± 1 kcal/mol
Barrier: 37 ± 1 kcal/mol

Reactant: CC1=C(/C(C)=C/Cl)CC1
Product: C=C1CC/C1=C(\C)CCl
Reaction energy: 3 ± 1 kcal/mol
Barrier: 42 ± 1 kcal/mol

Reactant: CC1=C(/C(C)=C/Cl)CC1
Product: C/C(CCl)=C1/[C@H]2C[C@@]12C
Reaction energy: 27 ± 1 kcal/mol
Barrier: 78 ± 1 kcal/mol

Reactant: CC1=C(/C(C)=C/Cl)CC1
Product: CC1=CC/C1=C(/C)CCl
Reaction energy: 3 ± 1 kcal/mol
Barrier: 80 ± 1 kcal/mol

Reactant: BC(N)=C=C(C)CC
Product: BC(=N)/C=C(\C)CC
Reaction energy: -8 ± 1 kcal/mol
Barrier: 55 ± 1 kcal/mol

Reactant: BC(N)=C=C(C)CC
Product: BC1=[C-]C(C)(CC)[NH2+]1
Reaction energy: 51 ± 1 kcal/mol
Barrier: 58 ± 1 kcal/mol

Reactant: CC1=CC(F)(F)CO1
Product: Cc1cc(F)co1.F
Reaction energy: 11 ± 1 kcal/mol
Barrier: 55 ± 1 kcal/mol

Reactant: CC1=CC(F)(F)CO1
Product: CC1(F)C=C(F)CO1
Reaction energy: 7 ± 1 kcal/mol
Barrier: 57 ± 1 kcal/mol

Reactant: CC1=CC(F)(F)CO1
Product: CC(=O)C1CC1(F)F
Reaction energy: 15 ± 1 kcal/mol
Barrier: 66 ± 2 kcal/mol

Reactant: CC1=CC(F)(F)CO1
Product: CC(=O)/C=C(/F)CF
Reaction energy: 11 ± 1 kcal/mol
Barrier: 69 ± 1 kcal/mol

Reactant: CC1=CC(F)(F)CO1
Product: C=C=CC(F)(F)CO
Reaction energy: 31 ± 1 kcal/mol
Barrier: 86 ± 1 kcal/mol

Reactant: C#Cc1ncccn1
Product: C1=CC2C=NC=1N=C2
Reaction energy: 72 ± 1 kcal/mol
Barrier: 83 ± 1 kcal/mol

Reactant: C#Cc1ncccn1
Product: C#CN1C#[N+][CH-]C=C1
Reaction energy: 65 ± 1 kcal/mol
Barrier: 105 ± 1 kcal/mol